Lowest calculated barriers found (gas phase, no zero-point energy; products apart; closed-shell steps only; ±0.6 kcal/mol)

C=C[SiH2]NC(C)CF

| product | barrier (kcal/mol) | reaction energy (kcal/mol) | kind |
|---|---|---|---|
| C=C[SiH](F)NC(C)C | 72.1 | -58.6 |  |
| C=C[SiH2][NH2+]C(C)[CH-]F | 77.0 | 75.7 | [1,3] hydrogen shift |
| C=C.CC(CF)N=[SiH2] | 77.2 | 51.8 | loss of ethylene |
| C[C@@H](CF)N1[SiH2][C@@H]1C | 80.8 | 25.3 |  |
| CC1(CF)CC[SiH2]N1 | 90.5 | -19.2 |  |
| FCC1CCC[SiH2]N1 | 99.1 | -19.6 |  |